Calculated reaction path (gas phase, no zero-point energy; ±0.8 kcal/mol)

NC(=O)Nc1ccc(F)cc1 → N/C(O)=N\c1ccc(F)cc1 ([1,3] hydrogen shift)

Start (Å)
N 1.44 0.47 -2.23
C 1.60 -0.84 -1.86
O 2.30 -1.62 -2.48
N 0.88 -1.25 -0.76
C 0.02 -0.50 0.07
C -0.98 0.30 -0.47
C -1.83 1.03 0.37
C -1.67 0.91 1.74
F -2.49 1.60 2.54
C -0.70 0.10 2.30
C 0.16 -0.59 1.45
H 1.17 1.14 -1.52
H 2.14 0.78 -2.88
H 1.13 -2.18 -0.47
H -1.12 0.35 -1.54
H -2.61 1.65 -0.03
H -0.61 0.04 3.37
H 0.94 -1.21 1.87

Saddle point (Å), 42.5 kcal/mol above the start
N 1.40 0.42 -2.44
C 1.49 -0.76 -1.80
O 2.18 -1.75 -2.23
N 0.94 -1.14 -0.66
C 0.04 -0.44 0.16
C -0.94 0.40 -0.36
C -1.81 1.08 0.49
C -1.70 0.89 1.85
F -2.54 1.54 2.67
C -0.75 0.04 2.39
C 0.13 -0.62 1.54
H 1.06 1.21 -1.93
H 2.08 0.59 -3.16
H 1.65 -2.16 -1.12
H -1.06 0.50 -1.43
H -2.58 1.73 0.10
H -0.69 -0.09 3.47
H 0.88 -1.28 1.94

Product (Å), +11.0 kcal/mol from the start
N 1.55 0.42 -1.96
C 1.44 -0.88 -1.57
O 2.22 -1.68 -2.32
N 0.72 -1.38 -0.65
C -0.09 -0.53 0.12
C -1.12 0.23 -0.45
C -1.94 1.03 0.34
C -1.72 1.05 1.71
F -2.52 1.82 2.48
C -0.73 0.30 2.31
C 0.08 -0.49 1.51
H 1.21 1.11 -1.31
H 2.37 0.66 -2.48
H 2.06 -2.57 -2.00
H -1.28 0.19 -1.52
H -2.73 1.62 -0.09
H -0.61 0.34 3.38
H 0.85 -1.10 1.95

Bond lengths, start to saddle to product (Å; atoms in order): N4–H14 1.00, 1.33, 2.24; O3–H14 2.39, 1.31, 0.96